Calculated relative energies of isomers, kJ/mol (electronic energies, gas phase; best shapes found; ±1.5 kJ/mol)

C1=COCC(C2CC2)C1  0
C=CCOC1C=CCC1  13
C=CCC(C=O)C1CC1  27
C1=CC(CC2CC2)OC1  27
C=CC/C=C/OCC=C  78
C=C/C=C\COCC=C  83
C=CCO/C=C/C1CC1  101

C=C=CC(=C)C1=CCC1  0
C=C=C=C(C)C(=C)C=C  1
C=C=C=C(C)C1=CCC1  25
C=C1CCC=C2C(C)=C12  38
CC1=C2CCC2CC#C1  92